Computed reactions and their energies (gas phase, no zero-point energy; reactants and products apart; ±3 kJ/mol)

reaction, reaction energy (kJ/mol)
C[C@H]1CO[C@]2(C)NC[C@H]1O2>>CC1=NC[C@H]([C@@H](C)CO)O1,-2
C[C@H]1CO[C@]2(C)NC[C@H]1O2>>C=C1NC[C@H]([C@@H](C)CO)O1,+65
C[C@H]1CO[C@]2(C)NC[C@H]1O2>>CC1=NC[C@@H](O)[C@@H](C)CO1,+30
C[C@H]1CO[C@]2(C)NC[C@H]1O2>>CCC(C=O)CNC(C)=O,-40
C[C@H]1CO[C@]2(C)NC[C@H]1O2>>C.C[C@H]1COC2=NC[C@H]1O2,+229
C[C@H]1CO[C@]2(C)NC[C@H]1O2>>CNC1(C)OC=C(C)CO1,+64
C=C(C)C1CO1.NC(S)CCO>>CC(C)(S[C@H](N)CCO)[C@H]1CO1,-77
C=C(C)C1CO1.NC(S)CCO>>C[C@H](CN[C@@H](S)CCO)[C@H]1CO1,-59
C=C(C)C1CO1.NC(S)CCO>>CC(C)(N[C@H](S)CCO)[C@@H]1CO1,-62
C=C(C)C1CO1.NC(S)CCO>>C[C@H](CS[C@H](N)CCO)[C@H]1CO1,-72